Computed reactant, transition state and product (gas phase, no zero-point energy; from a machine-learned potential, ±2 kJ/mol)

O=C1CC2=CSC2O1 → O=C1CC(C=S)=CO1 (ring opening)

Reactant (Å):
O 1.580 0.944 2.024
C 0.951 0.672 1.052
C 1.025 -0.617 0.214
C -0.223 -0.457 -0.569
C -1.469 -0.957 -0.587
S -2.345 0.590 -0.699
C -0.543 1.003 -0.652
O 0.027 1.552 0.522
H 1.063 -1.478 0.874
H 1.940 -0.579 -0.378
H -1.885 -1.942 -0.450
H -0.249 1.586 -1.522

Transition state (Å), 59 kJ/mol above it:
O 1.816 1.025 1.969
C 1.121 0.716 1.063
C 0.937 -0.639 0.385
C -0.241 -0.356 -0.489
C -1.450 -0.919 -0.776
S -2.638 0.319 -0.729
C -0.395 1.060 -0.559
O 0.348 1.685 0.386
H 0.771 -1.401 1.142
H 1.866 -0.868 -0.140
H -1.676 -1.956 -0.986
H -0.588 1.652 -1.439

Product (Å), at -72 kJ/mol:
O 2.490 0.839 1.441
C 1.483 0.678 0.835
C 0.747 -0.596 0.470
C -0.450 -0.079 -0.272
C -1.507 -0.880 -0.837
S -2.831 -0.325 -1.603
C -0.347 1.261 -0.305
O 0.763 1.755 0.318
H 0.503 -1.144 1.379
H 1.403 -1.225 -0.133
H -1.378 -1.955 -0.723
H -1.006 1.990 -0.744

Bond lengths, start to saddle to product (Å; atoms in order): S6–C7 1.85, 2.37, 3.22